Calculated reaction energies (electronic energies, gas phase; reactants and products apart; machine-learned potential, ±0.8 kcal/mol)

CCC(C)C#CN(CN)N=S
  C=N.CCC(C)C#C/N=N/S   ΔE 23 kcal/mol
  CCC(C)C#CN(CN)S#N   ΔE 0 kcal/mol
  C=N.CCC(C)C=C=NN=S   ΔE 23 kcal/mol
  C=C.CC=C=CN(CN)N=S   ΔE 18 kcal/mol
  CCC(C)C#CN1CNSN1   ΔE 2 kcal/mol
C#CC(C)N=N.C=CCBC
  CBCC(C)C=C=C(C)N=N   ΔE -32 kcal/mol
  C#C[C@H](C)/N=N/[C@@H](C)CBC   ΔE -27 kcal/mol
C#CN(C)/C(C=C)=N/CC
  C#CN(C)C(=C/C)/N=C\C   ΔE 3 kcal/mol